Computed reactions, easiest found (electronic energies, gas phase; products apart; ±2 kcal/mol)

# CC1(F)C=C(N=O)C1=O
* C/C(F)=C\C(=C=O)N=O, Ea = 22.6 kcal/mol, reaction energy -11.6 kcal/mol  (ring opening)
* O=C1/C(=N/O)[C@H]2C[C@@]12F, Ea = 63.7 kcal/mol, reaction energy -4.7 kcal/mol
* C=C1C=C(N=O)C1=O.F, Ea = 64.6 kcal/mol, reaction energy 13.1 kcal/mol  (loss of hydrogen fluoride)